Computed reactant, transition state and product (gas phase, no zero-point energy; ±0.6 kcal/mol)

C=CC(N)(C#CO)O[SiH3] → C=CC(=N)C#CO.O[SiH3]

Reactant (Å):
C 1.071 1.837 -0.592
C 0.773 1.210 0.541
C 0.377 -0.241 0.658
N 1.189 -0.858 1.672
C 0.538 -0.974 -0.605
C 0.614 -1.582 -1.638
O 0.725 -2.170 -2.806
O -1.008 -0.292 1.062
Si -2.245 0.479 0.296
H 1.313 2.890 -0.595
H 1.085 1.310 -1.535
H 0.756 1.743 1.484
H 0.927 -1.832 1.762
H 1.001 -0.409 2.559
H 0.583 -3.116 -2.702
H -3.467 -0.182 0.782
H -2.293 1.912 0.642
H -2.140 0.350 -1.170

Transition state (Å), 35.1 kcal/mol above it:
C 0.931 1.521 -1.177
C 0.903 1.026 0.065
C 0.895 -0.399 0.326
N 1.064 -0.848 1.553
C 0.940 -1.324 -0.744
C 0.943 -2.124 -1.646
O 0.965 -2.910 -2.675
O -1.165 0.170 1.343
Si -2.375 1.158 1.026
H 0.946 2.588 -1.343
H 0.916 0.874 -2.042
H 0.896 1.662 0.936
H 0.987 -1.842 1.688
H 0.543 -0.276 2.222
H 0.842 -3.826 -2.401
H -3.690 0.491 0.810
H -2.611 2.173 2.097
H -2.128 1.958 -0.219

Product (Å), at -5.5 kcal/mol:
C 1.039 1.287 -1.765
C 0.682 0.802 -0.574
C 0.582 -0.632 -0.280
N 0.195 -0.993 0.892
C 0.917 -1.571 -1.315
C 1.190 -2.377 -2.166
O 1.501 -3.188 -3.140
O -0.679 0.909 2.787
Si -2.083 1.641 2.414
H 1.094 2.351 -1.937
H 1.281 0.628 -2.587
H 0.439 1.453 0.254
H 0.163 -2.006 0.973
H -0.358 0.208 2.189
H 1.422 -4.101 -2.845
H -3.171 0.676 2.143
H -2.458 2.485 3.561
H -1.958 2.504 1.216

Bond lengths, start to saddle to product (Å; atoms in order): C3–O8 1.44, 2.37, 3.66; N4–H14 1.01, 1.02, 1.85; O8–H14 2.51, 1.97, 0.98